Lowest calculated barriers found (gas phase, no zero-point energy; reactants and products apart; closed-shell steps only)

From CC1=C=C(O)CCO1

| product | barrier (kcal/mol) | reaction energy (kcal/mol) |
|---|---|---|
| CC1=CC(=O)CCO1 | 21.4 ± 0.3 | -49.8 ± 0.3 |
| C=C(O)C#CC.C=O | 38.2 ± 0.4 | 14.9 ± 0.3 |
| CC#CC(=O)CCO | 55.5 ± 0.3 | -15.6 ± 0.3 |
| CCOC(C)=C=C=O | 76.1 ± 0.3 | -17.6 ± 0.3 |

* * *

From C=CC(C)([SiH3])Cl

| product | barrier (kcal/mol) | reaction energy (kcal/mol) |
|---|---|---|
| C=CC(C)[SiH2]Cl | 41.5 ± 0.4 | -37.9 ± 0.4 |
| C=CC(=C)[SiH3].Cl | 48.7 ± 0.5 | 14.7 ± 0.4 |
| C[C@H]1[SiH2][C@@]1(C)Cl | 53.6 ± 0.5 | 9.5 ± 0.4 |
| C[C@]1([SiH3])C[C@@H]1Cl | 59.2 ± 2.0 | 6.3 ± 0.4 |
| C=C=C(C)[SiH3].Cl | 62.5 ± 0.4 | 24.5 ± 0.4 |
| C=CC(C)=[SiH2].Cl | 64.2 ± 2.1 | 31.1 ± 0.4 |

* * *

From CCSC(C)(CO)OC

| product | barrier (kcal/mol) | reaction energy (kcal/mol) |
|---|---|---|
| C=C(CO)OC.CCS | 57.3 ± 0.6 | 24.4 ± 0.6 |
| CCS.CO/C(C)=C/O | 62.6 ± 0.6 | 24.2 ± 0.6 |
| CC(=S)CO.CCOC | 76.1 ± 0.6 | 20.8 ± 0.6 |
| CC(C)SC(C)(O)CO | 104.0 ± 0.7 | -11.5 ± 0.6 |

* * *

From CC=C=C(C)Br.O=NC#CCO

| product | barrier (kcal/mol) | reaction energy (kcal/mol) |
|---|---|---|
| C/C(Br)=C1/[C@H](C)[C@@]1(C#[N+][O-])CO | 16.2 ± 0.9 | -55.8 ± 0.8 |
| C/C=C/C(C)(Br)C(=C=CO)N=O | 34.1 ± 0.8 | -46.9 ± 0.8 |

* * *

From C/C(F)=N\C(=C=O)CN

| product | barrier (kcal/mol) | reaction energy (kcal/mol) |
|---|---|---|
| C=C(F)/N=C(\C=O)CN | 39.4 ± 0.6 | 5.0 ± 0.6 |
| C/C(F)=N\C=C=O.C=N | 64.6 ± 0.7 | 23.4 ± 0.6 |
| NCC1=NC(F)CC1=O | 79.7 ± 0.6 | -21.4 ± 0.6 |

* * *

From C/C(BN)=C\N.CSC(=S)CN

| product | barrier (kcal/mol) | reaction energy (kcal/mol) |
|---|---|---|
| CS[C@H](CN)S[C@H](N)C(C)=BN | 35.3 ± 0.8 | 18.0 ± 0.8 |
| CSC(CN)SNB/C(C)=C/N | 67.5 ± 0.8 | -1.8 ± 0.8 |